Substituent effects on [R]C1C=CCC1 with vinyl alcohol (addition), computed (electronic energies, gas phase; relative to separate molecules; lowest routes found)

R = carbamoyl: C=CO.NC(=O)C1C=CCC1 → NC(=O)[C@@H]1CC[C@H](CC=O)C1

| R | barrier (eV) | reaction energy (eV) |
|---|---|---|
| amino | 1.12 ± 0.03 | -1.30 ± 0.03 |
| dimethylamino | 1.15 ± 0.03 | -1.36 ± 0.03 |
| H | 1.18 ± 0.01 | -1.33 ± 0.01 |
| fluoro | 1.22 ± 0.03 | -1.39 ± 0.03 |
| silyl | 1.24 ± 0.03 | -1.31 ± 0.03 |
| mercapto | 1.27 ± 0.03 | -1.30 ± 0.03 |
| fluoromethyl | 1.30 ± 0.03 | -1.32 ± 0.03 |
| carbamoyl | 1.36 ± 0.03 | -1.36 ± 0.03 |